Partners for CC(=O)OCC1CC1: lowest calculated barriers found (gas phase, electronic energies; reactants and products apart)

| partner | products | barrier (kcal/mol) | reaction energy (kcal/mol) |
|---|---|---|---|
| phosphoric acid | CC(O)(OCC1CC1)OP(=O)(O)O | 10.6 ± 0.9 | 4.2 ± 0.9 |
| formic acid | CC(O)(OC=O)OCC1CC1 | 12.8 ± 0.4 | 3.5 ± 0.4 |
| hydrogen chloride | CC(O)(Cl)OCC1CC1 | 20.2 ± 0.6 | 5.9 ± 0.6 |
| vinyl alcohol | C=COC(C)=O.OCC1CC1 | 43.4 ± 0.4 | 4.3 ± 0.4 |
| hydrogen cyanide | C=C(OC=N)OCC1CC1 | 48.4 ± 0.7 | 20.9 ± 0.7 |